Lowest calculated barriers found (electronic energies, gas phase; relative to the pair in contact; products in contact; from a machine-learned potential)

reaction, reaction energy, barrier (eV)
C#CSC.C[O-] >> [CH-]=C(OC)SC  -0.52 ± 0.02  0.29 ± 0.02
C#CSC.C[O-] >> C#C[S-].COC  -1.64 ± 0.02  0.32 ± 0.02
C#CCC=C.C=[O+]C >> [CH2+]C1C/C1=C/COC  -0.43 ± 0.02  0.05 ± 0.01
C#CCC=C.C=[O+]C >> C#CCC(C)C[O+]=C  -0.87 ± 0.01  3.21 ± 0.02
C#COc1ccccc1.C=[O+]C >> C#C[O+](C)c1ccccc1.C=O  0.80 ± 0.02  2.37 ± 0.02
C#CCF.C=[O+]C >> C[OH+]CC=C=CF  -0.53 ± 0.02  0.42 ± 0.02
C#CCF.C=[O+]C >> C=[O+]C/C=C/CF  -1.26 ± 0.02  0.43 ± 0.02
C#CCF.C=[O+]C >> C=[O+]CC(=C)CF  -1.36 ± 0.02  0.64 ± 0.02
C#CCF.C=[O+]C >> C=C(/C=[O+]/C)CF  -2.00 ± 0.02  0.89 ± 0.02
C#CCF.C=[O+]C >> C[O+]1C=C(CF)C1  -0.64 ± 0.02  0.98 ± 0.02
C#CCF.C=[O+]C >> C#CC[O+](C)CF  -0.28 ± 0.02  1.00 ± 0.02
C#CCF.C=[O+]C >> C[O+](C)C=C=CF  -0.04 ± 0.02  1.36 ± 0.02
C#Cc1ccc(C#N)cc1.C=[O+]C >> C#CC1=CCC(C#N)(C[O+]=C)C=C1  0.91 ± 0.04  1.47 ± 0.04
C#CCOC.C=[O+]C >> C#CC[O+](C)C.C=O  -0.03 ± 0.02  0.84 ± 0.01
C#CCOC.C=[O+]C >> C#CCOCC[OH+]C  -0.70 ± 0.01  2.47 ± 0.01
C#CCOC.C=[O+]C >> C#CCO.C/C=[O+]\C  -0.95 ± 0.01  3.69 ± 0.01